Lowest calculated barriers found (gas phase, electronic energies; relative to separate molecules; products apart, ions in contact; from a machine-learned potential)

product, barrier, reaction energy (eV)

CCC(C)(Cl)C(C)=C(C)C
C=C(CC)C(C)=C(C)C.Cl	1.70 ± 0.03	0.59 ± 0.03
C/C(Cl)=C(\C)C(C)C.C=C	2.66 ± 0.03	0.92 ± 0.03


CC#CCCF.O=c1[nH]c(P)cs1
C=C=C(CCF)C1(P)CSC(=O)N1	1.78 ± 0.04	-0.46 ± 0.04
C/C(=C\CCF)C1SC(=O)N=C1P	1.98 ± 0.04	-1.13 ± 0.04
C/C(=C\CCF)n1c(P)csc1=O	2.52 ± 0.04	-1.37 ± 0.04
C[C@H]1c2sc(=O)[nH]c2P[C@@H]1CCF	3.68 ± 0.04	-2.39 ± 0.04


C=C1OCC=C=C1O
C=C1OCC=CC1=O	1.00 ± 0.01	-2.10 ± 0.01
C=C=O.C=CC#CO	1.49 ± 0.02	0.50 ± 0.01
C#CC(O)=C=C.C=O	2.29 ± 0.02	1.21 ± 0.01


C/N=C/N(C)O/C(C)=C(\C)N
C/N=C/[N-]C.CC(=[NH2+])C(C)=O	0.61 ± 0.03	0.50 ± 0.09


CC#CC(F)OCF
CC=C=CF.O=CF	2.19 ± 0.02	0.22 ± 0.02
C=C=C=COCF.F	2.77 ± 0.03	1.15 ± 0.02
C=O.CC(F)=C=CF	2.80 ± 0.03	1.08 ± 0.02
C=C=C=CF.OCF	3.35 ± 0.03	1.50 ± 0.02
C=O.CC#CC(F)F	3.63 ± 0.03	0.73 ± 0.02
CC#CC=O.FCF	3.63 ± 0.02	0.45 ± 0.02


C[Si@H]1CC[C@@](P)(Cl)C1
C[SiH]1CCC(=[PH2]Cl)C1	2.00 ± 0.02	0.73 ± 0.02
C[SiH]1CCC(=P)C1.Cl	2.04 ± 0.03	0.65 ± 0.02
C[SiH]1C=C(P)CC1.Cl	2.07 ± 0.03	0.65 ± 0.02
C[SiH]1C=C(Cl)CC1.P	2.81 ± 0.09	0.86 ± 0.02


C=CNC(=C)C.CC1NSSS1
C=C(C)NC(C)S/C(C)=[NH+]\S[S-]	1.98 ± 0.04	0.07 ± 0.04
C=CNC(C)(C)CC1NSSS1	3.02 ± 0.09	-0.75 ± 0.04
C=CN[C@H](C)CN1SSS[C@@H]1C	3.06 ± 0.04	-0.58 ± 0.04
C=C[NH2+]C(=C)CSSNC(C)[S-]	3.27 ± 0.04	2.46 ± 0.04


CCCC(=O)C1C=C1C
C=C=C/C=C(\O)CCC	1.64 ± 0.02	-0.37 ± 0.02
CC#CCC(=O)CCC	2.37 ± 0.02	-0.69 ± 0.02
C=C=C/C=C(/O)CCC	2.42 ± 0.02	-0.17 ± 0.02
C=C1[C@H]2[C@H]1C2(O)CCC	2.43 ± 0.02	0.69 ± 0.02
CCC/C(O)=C1C=C\1C	3.20 ± 0.02	0.95 ± 0.02
C=C1C=C1.CCCC=O	3.69 ± 0.02	1.75 ± 0.02